Calculated reactions, lowest barriers found (gas phase, electronic energies; relative to the pair in contact; products in contact; ±1 kcal/mol)

**C[S-].Clc1ccc(-c2ccccn2)cc1**

| product | barrier (kcal/mol) | reaction energy (kcal/mol) | kind |
|---|---|---|---|
| CSC1C=C(Cl)C=C/C1=C1\C=CC=C[N-]1 | 11 | 7 | addition |
| CSc1ccc(Cl)cc1.[c-]1ccccn1 | 56 | 42 | substitution at carbon |

**C=[NH2+].FC(F)(F)c1ccccn1**

| product | barrier (kcal/mol) | reaction energy (kcal/mol) | kind |
|---|---|---|---|
| C=N.FC(F)(F)c1cccc[nH+]1 | 2 | 0 | hydrogen transfer between molecules |
| C=[NH+]C1C=NC(C(F)(F)F)=CC1 | 78 | 37 | addition |

**CCc1ccccn1.C[O-]**

| product | barrier (kcal/mol) | reaction energy (kcal/mol) | kind |
|---|---|---|---|
| CCC1=C=CC=C[N-]1.CO | 8 | 7 | hydrogen transfer between molecules |
| CCC1=CC=C=C[N-]1.CO | 9 | 9 | hydrogen transfer between molecules |
| CCC1=N[CH-]C=CC1OC | 12 | 10 | addition |

**C[O-].N#Cc1ccc(-c2ccccn2)cc1**

| product | barrier (kcal/mol) | reaction energy (kcal/mol) | kind |
|---|---|---|---|
| CO.N#Cc1ccc(-c2c[c-]ccn2)cc1 | 3 | 2 | hydrogen transfer between molecules |
| COC1(c2ccccn2)C=C[C-](C#N)C=C1 | 5 | -2 | addition |
| COC1C=C(C#N)C=C/C1=C1\C=CC=C[N-]1 | 10 | -3 | addition |